Isomers by computed energy, eV (gas phase, no zero-point energy; best shapes found; ±0.02 eV)

| isomer | energy |
|---|---|
| C[C@@](F)(C=N)[C@H](O)S | 0.00 |
| C[C@@H]1CNO[C@@]1(F)S | 1.04 |
| C[C@@]1(F)CNO[C@@H]1S | 1.17 |
| CC(F)(C=S)CNO | 1.68 |

| isomer | energy |
|---|---|
| CCOC(O)C=N | 0.00 |
| CCO/C(O)=C\N | 0.23 |
| CCO[C@@H]1O[C@@H]1N | 0.55 |